Isomers by computed energy, kcal/mol (electronic energies, gas phase; best shapes found; ±0.6 kcal/mol)

| isomer | energy |
|---|---|
| C#CC1(C)C=CC(C)=C1 | 0 |
| C#CC(C)(C#CC)C=C | 35 |
| C=C=C1C(=C)C1(C)C=C | 43 |
| C#C[C@@]1(C)C(=C=C)[C@H]1C | 46 |

| isomer | energy |
|---|---|
| C[C@@H]1CNCO[C@@H]1C | 0 |
| C[C@@H](O)[C@@H]1CCNC1 | 0 |
| CCC1(C)CNCO1 | 0 |
| C=NC[C@@H](C)[C@@H](C)O | 8 |
| C=COCNCCC | 21 |
| C[C-]1C[NH2+]COC1C | 72 |